[1,5] hydrogen shift, calculated (gas phase, no zero-point energy; closed-shell steps only; from a machine-learned potential)

(barrier; kcal/mol)
B/C(CNC)=C(/O)Cl → B/C(C[NH2+]C)=C(/[O-])Cl: 1.6 ± 0.6
CC1=C(N=O)CC1CN → C=C1/C(=N\O)CC1CN: 27.4 ± 2.1
C=C/C(=C\N)CC → C/C=C(\C=N)CC: 30.1 ± 0.5
C=C=C1CNOC1=C=O → C#CC1=C(C=O)ONC1: 39.7 ± 0.6
C=C1NC2=NCC=C12 → C=C1NC2=C1C=CN2: 45.3 ± 0.6
C#C/C=C1\CCC1=O → C=C=CC1=CCC1=O: 49.9 ± 0.3
N#COC(Cl)=C=NC1=CC1 → N#CO/C(Cl)=C\N=C1C=C1: 51.8 ± 0.7
C=CC1=CC=C(O)C1=C → C=CC1C=CC(=O)C1=C: 93.7 ± 0.4
C=N/C=C(\CC)NC → CCC(/C=N/C)=N/C: 94.8 ± 0.6